Isomers by computed energy, eV (gas phase, electronic energies; best shapes found)

| isomer | energy |
|---|---|
| CC(O)(CCl)C(=S)Cl | 0.00 |
| O[C@@]1(CCl)C[C@]1(S)Cl | 0.65 ± 0.02 |
| C=C(O)C[C-](Cl)[SH+]Cl | 1.62 ± 0.03 |

| isomer | energy |
|---|---|
| CC(=C=O)[Si@@H]1[C@H](C)[C@H]1Cl | 0.00 |
| C=C=C(O)[SiH](C=C)CCl | 0.55 ± 0.03 |
| C=C/C(O)=[SiH]/C(Cl)C=C | 1.12 ± 0.03 |
| C=C=C(O)[Si@@H]1[C@H](C)[C@H]1Cl | 1.29 ± 0.03 |
| C#C/C(O)=[SiH]/C(C)CCl | 1.74 ± 0.03 |

| isomer | energy |
|---|---|
| O=C(O)/C=C/C=C\O | 0.00 |
| O=C[C@@H]1C[C@H]1C(=O)O | 0.02 ± 0.01 |
| O=C[C@@H]1C[C@@H]1C(=O)O | 0.12 ± 0.01 |
| O=C(O)[C@H]1[C@@H]2[C@@H](O)[C@@H]12 | 1.33 ± 0.01 |

| isomer | energy |
|---|---|
| CC[C@@H](C)CO[Si@H](O)F | 0.00 |
| CC[C@@H](C)CO[Si@@H](O)F | 0.01 ± 0.03 |
| CC[C@@H](CO)C[Si@@H](O)F | 1.19 ± 0.03 |
| CC[C@@H](CO)C[Si@H](O)F | 1.32 ± 0.03 |
| CCC(O)CCO[SiH2]F | 2.11 ± 0.03 |
| CCC(CO)CO[SiH2]F | 2.19 ± 0.03 |

| isomer | energy |
|---|---|
| CP(C)/C=C/C=C/C(N)=O | 0.00 |
| CP(C)[C@H]1[C@@H]2[C@@H](C(N)=O)[C@@H]21 | 1.28 ± 0.03 |
| CP(C)[C@H]1[C@@H]2[C@@H](C(=N)O)[C@@H]21 | 1.75 ± 0.03 |

| isomer | energy |
|---|---|
| N=C1CC(F)(Br)C(=O)N1 | 0.00 |
| NC1=NC(=O)C(F)(Br)C1 | 0.08 ± 0.03 |
| NC1=CC(F)(Br)C(=O)N1 | 0.39 ± 0.03 |
| NC1=CC(F)(Br)C(O)=N1 | 0.85 ± 0.03 |
| CC(F)(Br)C(=O)N=C=N | 0.98 ± 0.03 |